Calculated start, saddle point and product (gas phase, electronic energies; ±0.6 kcal/mol)

CC(=O)OC(C)=[N+]=[N-] → C[C]OC(C)=O.N#N (dissociation)

Reactant (Å):
C -0.11 -1.04 -0.57
C -1.32 -1.64 0.05
N 0.90 -1.75 -0.95
N 1.79 -2.38 -1.32
O 0.06 0.34 -0.63
C 0.51 0.91 0.54
C 0.57 2.40 0.38
O 0.80 0.28 1.51
H -1.29 -2.72 -0.04
H -2.22 -1.28 -0.46
H -1.39 -1.38 1.10
H 1.05 2.83 1.25
H 1.12 2.66 -0.52
H -0.44 2.79 0.28

Transition state (Å), 14 kcal/mol above it:
C -0.39 -1.07 0.28
C -1.60 -1.51 -0.49
N 0.89 -1.92 -0.44
N 1.77 -2.60 -0.35
O -0.20 0.26 -0.02
C 0.87 0.89 0.59
C 0.71 2.37 0.50
O 1.78 0.29 1.07
H -1.67 -2.60 -0.51
H -1.66 -1.12 -1.51
H -2.46 -1.14 0.06
H 1.62 2.85 0.85
H 0.49 2.66 -0.52
H -0.13 2.67 1.13

Product (Å), at -5 kcal/mol:
C -0.96 -0.20 0.19
C -1.92 -0.97 -0.65
N 1.34 -2.77 -0.11
N 2.42 -2.88 0.04
O 0.00 0.22 -0.60
C 1.09 0.91 0.02
C 0.68 1.97 0.98
O 2.18 0.62 -0.33
H -1.72 -2.02 -0.44
H -1.82 -0.79 -1.72
H -2.94 -0.78 -0.31
H 1.56 2.37 1.47
H 0.18 2.76 0.41
H -0.04 1.58 1.69

Bond lengths, start to saddle to product (Å; atoms in order): C1–N3 1.29, 1.70, 3.46


O=C1N=C=CC2=C1OC2 → N#C/C=C1/COC1=C=O (ring opening)

Reactant (Å):
O -0.30 -0.96 -2.87
C 0.12 -0.70 -1.79
N 1.53 -1.00 -1.31
C 1.88 -0.70 -0.20
C 1.47 -0.12 0.97
C 0.14 0.19 0.59
C -0.44 -0.07 -0.63
O -1.70 0.46 -0.37
C -1.20 0.79 0.97
H 1.99 0.04 1.88
H -1.21 1.86 1.12
H -1.76 0.25 1.73

Transition state (Å), 1 kcal/mol above it:
O -0.81 -1.77 -2.43
C -0.30 -1.18 -1.56
N 1.43 -1.28 -1.36
C 1.86 -0.64 -0.46
C 1.58 0.21 0.59
C 0.20 0.30 0.46
C -0.58 -0.32 -0.49
O -1.82 0.19 -0.07
C -1.09 0.90 0.98
H 2.25 0.66 1.30
H -1.19 1.97 0.87
H -1.40 0.55 1.97

Product (Å), at -18 kcal/mol:
O -1.07 -1.80 -2.52
C -1.01 -1.10 -1.59
N 2.72 -1.37 -1.23
C 2.16 -0.70 -0.47
C 1.43 0.11 0.44
C 0.10 0.21 0.32
C -0.93 -0.30 -0.54
O -1.99 0.35 0.11
C -1.02 0.93 1.04
H 1.97 0.63 1.22
H -1.01 2.02 0.97
H -1.21 0.60 2.06

Changing bonds at start, saddle and product (Å; atoms numbered as listed): C2–N3 1.53, 1.74, 3.75


CC(C)=NC(Cl)CO → C=C(C)/N=C/CO.Cl (loss of hydrogen chloride)

Reactant (Å):
C 0.73 -0.21 1.83
C 1.06 0.24 0.43
C 2.48 0.63 0.18
N 0.23 0.35 -0.54
C -1.14 -0.03 -0.35
Cl -2.01 1.13 0.72
C -1.82 -0.06 -1.71
O -3.16 -0.47 -1.67
H 0.37 0.64 2.41
H -0.05 -0.97 1.85
H 1.62 -0.61 2.31
H 3.13 -0.23 0.32
H 2.79 1.38 0.91
H 2.59 1.03 -0.82
H -1.25 -1.00 0.14
H -1.21 -0.70 -2.35
H -1.80 0.95 -2.12
H -3.19 -1.40 -1.42

Transition state (Å), 40 kcal/mol above it:
C 0.58 0.08 1.78
C 1.13 0.00 0.48
C 2.58 0.23 0.23
N 0.35 -0.06 -0.62
C -0.92 -0.30 -0.50
Cl -1.62 1.82 1.05
C -1.85 -0.03 -1.64
O -2.96 -0.91 -1.64
H -0.22 1.05 1.59
H -0.24 -0.60 2.01
H 1.28 0.23 2.59
H 3.06 -0.74 0.09
H 3.05 0.72 1.08
H 2.72 0.81 -0.67
H -1.35 -0.82 0.35
H -1.28 -0.05 -2.57
H -2.24 0.98 -1.50
H -2.68 -1.75 -2.00

Product (Å), at +10 kcal/mol:
C 0.71 -0.15 2.24
C 0.95 0.11 0.95
C 2.31 0.31 0.36
N -0.11 0.33 0.03
C -1.03 -0.54 -0.07
Cl 0.03 2.72 -1.91
C -2.21 -0.33 -0.96
O -2.46 -1.47 -1.76
H -0.04 1.72 -1.04
H -0.31 -0.21 2.61
H 1.52 -0.26 2.94
H 2.49 -0.43 -0.43
H 3.08 0.21 1.12
H 2.38 1.29 -0.10
H -0.99 -1.48 0.49
H -2.07 0.57 -1.56
H -3.10 -0.20 -0.34
H -1.79 -1.52 -2.44

Changing bonds at start, saddle and product (Å; atoms numbered as listed): C1–H9 1.09, 1.27, 3.85; C5–Cl6 1.80, 2.71, 3.89; Cl6–H9 2.96, 1.69, 1.32